Retro-[4+2] cycloaddition: 10 computed examples (gas phase, no zero-point energy; products apart; closed-shell steps only)

barrier, reaction energy in kJ/mol
OC1=CCCOC1 | C=CC(=C)O.C=O | 230 ± 2 | 117 ± 1
C=CC1=CCOCC1 | C=CC(=C)C=C.C=O | 223 ± 1 | 137 ± 1
CC1=C=CCNC1(C)O | C=CC#CC.CC(=N)O | 160 ± 3 | -24 ± 3
CCC1=C=NCCC1C | C/C=C(/C#N)CC.C=C | 97 ± 3 | -65 ± 3
C=NBC1=CC(=C)OC(F)C1 | C=C=CC(=C)BN=C.O=CF | 270 ± 3 | 166 ± 3
CC1=NCC(O)NO1 | C=NC(C)=O.N=CO | 127 ± 3 | -71 ± 2
C=C1N[C@H]2N=C[C@@]12Br | BrC1=CN=C1.C=C=N | 286 ± 2 | 236 ± 2
COC1=C(Br)NOCP1C | C=O.CO/C(=P\C)C(=N)Br | 59 ± 3 | -31 ± 3
C=C(Cl)C1(Cl)CCON=C1C | C=C.C=C(Cl)/C(Cl)=C(\C)N=O | 301 ± 3 | 216 ± 3
CCC1=C=NCCC1C | C=CC.C=NC#CCC | 206 ± 3 | 111 ± 3